Isomers, calculated energies in kJ/mol (gas phase, electronic energies; best shapes found; ±3 kJ/mol)

N[C@@H]1OC[C@@H](O)C=C1F < N[C@@H]1C(F)=COC[C@H]1O < C=C(O)/C=C(/F)C(N)O < N=C/C(F)=C\C(O)CO
0, 12, 13, 44

CC(=O)NC1CCN=N1 < C/C(O)=N/C1CCN=N1 < C/C(O)=N\C1CCN=N1 < C[C@@]1(O)N[C@@H]2CC=NN21 < C=C(O)NC1CCN=N1 < CC/N=N\C=N\C(C)=O
0, 41, 50, 97, 104, 138

C/C=C(\C)CNC=O < C=C(CN)C(C)C=O < C[C@@H](C=O)[C@@]1(C)CN1 < C/C(=C/O)C1(C)CN1 < C[C@H]1[C@H](O)N2C[C@]12C
0, 69, 100, 108, 150

O=C(O)CC1CCN=N1 < O=C(O)C[C-]1CCN=[NH+]1 < OC(O)=CC1CCN=N1 < O=C(O)[C@@H]1[C@H]2CCNN21
0, 91, 94, 102

C=C1C([SiH3])NC(=S)C1(C)C < C=C1C([SiH3])N=C(S)C1(C)C < C=C(C(C)C)C([SiH3])N=C=S < CC1(C)C(S)=N[C@@H]2[SiH2][C@@]21C
0, 38, 55, 82

C/C=C1/CCC(S)S1 < C/C=C(/CC)SC=S < CCC(=S)CCC=S < C=CC(=S)CCCS < CCC(=S)C/C=C/S < C/C=C(\S)CCC=S
0, 53, 63, 72, 75, 78